Calculated reactions, lowest barriers found (gas phase, no zero-point energy; reactants and products apart; from a machine-learned potential)

From BrC1CN=N1.NC1=NOCC1
→ N=C1CCON1N1NCC1Br: Ea = 27 ± 1 kcal/mol   ΔE = 12 ± 1 kcal/mol
→ NC1(N2CC(Br)=N2)CCON1: Ea = 35 ± 1 kcal/mol   ΔE = -9 ± 1 kcal/mol
→ N[C@]1(N2N=C[C@@H]2Br)CCON1: Ea = 35 ± 1 kcal/mol   ΔE = -11 ± 1 kcal/mol

From N=C1C=CC1(O)CC=O
→ N=C=C/C=C(/O)CC=O: Ea = 32 ± 1 kcal/mol   ΔE = -2 ± 1 kcal/mol
→ O[C@H]1C[C@]2(O)C=CC2=N1: Ea = 66 ± 1 kcal/mol   ΔE = 10 ± 1 kcal/mol
→ C=CC(O)(C#N)CC=O: Ea = 88 ± 1 kcal/mol   ΔE = -18 ± 1 kcal/mol

From O/N=C(\CF)C1(S)CCN1
→ O/N=C(\CF)C1([S-])CC[NH2+]1: Ea = 25 ± 1 kcal/mol   ΔE = 9 ± 1 kcal/mol
→ NCCC(=S)/C(CF)=N/O: Ea = 31 ± 1 kcal/mol   ΔE = -11 ± 1 kcal/mol
→ C=C(S)/C(CF)=N/O.C=N: Ea = 63 ± 2 kcal/mol   ΔE = 15 ± 1 kcal/mol
→ CCNC(=S)/C(CF)=N/O: Ea = 68 ± 1 kcal/mol   ΔE = -26 ± 1 kcal/mol
→ O=N[C@H](CF)[C@@]1(S)CCN1: Ea = 79 ± 1 kcal/mol   ΔE = 18 ± 1 kcal/mol